Computed reactant, transition state and product (electronic energies, gas phase; ±0.7 kcal/mol)

CC1(C)O[C@](C)(PS)[C@H]1N → CC1(C)OP[C@](C)(S)[C@H]1N

24
reactant, positions in Å
C 0.61 -0.37 -2.37
C 0.29 -0.77 -0.95
C 0.76 -2.18 -0.64
O -1.14 -0.66 -0.69
C -0.93 0.27 0.40
C -1.38 -0.29 1.73
P -1.88 1.82 -0.01
S -0.83 3.23 1.18
C 0.60 0.30 0.13
N 1.44 -0.12 1.23
H 0.16 -1.08 -3.06
H 0.22 0.62 -2.58
H 1.69 -0.36 -2.52
H 1.83 -2.27 -0.81
H 0.55 -2.44 0.39
H 0.24 -2.87 -1.30
H -0.81 -1.18 1.98
H -1.24 0.44 2.52
H -2.44 -0.55 1.67
H -1.16 2.11 -1.19
H -1.87 3.51 1.97
H 0.91 1.24 -0.33
H 1.53 0.65 1.89
H 2.37 -0.32 0.89

24
transition state, 43.2 kcal/mol above the reactant
C 0.65 -0.22 -2.35
C 0.16 -0.63 -0.98
C 0.50 -2.08 -0.69
O -1.29 -0.52 -0.90
C -0.76 0.52 0.74
C -1.15 -0.10 2.03
P -1.90 1.26 -0.36
S -1.29 3.08 1.03
C 0.62 0.33 0.16
N 1.57 -0.24 1.10
H 0.22 -0.89 -3.10
H 0.36 0.80 -2.59
H 1.74 -0.29 -2.41
H 1.57 -2.27 -0.78
H 0.18 -2.38 0.30
H -0.01 -2.69 -1.43
H -0.88 -1.16 2.00
H -0.56 0.35 2.83
H -2.21 0.02 2.23
H -1.01 1.85 -1.27
H -2.25 2.85 1.95
H 0.95 1.29 -0.26
H 1.97 0.50 1.67
H 2.34 -0.67 0.61

24
product, -17.7 kcal/mol relative to the reactant
C 0.77 -0.30 -2.32
C 0.11 -0.62 -0.99
C 0.41 -2.04 -0.56
O -1.33 -0.55 -1.19
C -0.81 0.88 0.81
C -1.21 -0.06 1.94
P -2.04 0.80 -0.56
S -0.57 2.58 1.41
C 0.48 0.46 0.08
N 1.51 -0.00 1.00
H 0.52 -1.06 -3.05
H 0.43 0.67 -2.68
H 1.85 -0.26 -2.20
H 1.48 -2.21 -0.52
H -0.01 -2.26 0.41
H -0.02 -2.71 -1.30
H -1.42 -1.06 1.55
H -0.42 -0.15 2.68
H -2.12 0.30 2.42
H -1.40 1.81 -1.33
H -1.60 2.59 2.27
H 0.81 1.35 -0.49
H 1.72 0.74 1.65
H 2.37 -0.20 0.50

Bond lengths, start to saddle to product (Å; atoms in order): O4–C5 1.45, 2.01, 2.51; P7–S8 2.12, 2.37, 3.04; O4–P7 2.67, 1.96, 1.64; C5–S8 3.06, 2.63, 1.82